Calculated barriers (gas phase, electronic energies; relative to separate molecules; closed-shell steps only; from a machine-learned potential, ±0.6 kcal/mol)

# S=C=NC1O[SiH2]1

| product | barrier (kcal/mol) |
|---|---|
| S=C1N=C[SiH2]O1 | 30 |
| [O-][SiH]1C=NC=[S+]1 | 37 |
| O=C[SiH2]N=C=S | 44 |
| C1=[SiH]O1.N#CS | 55 |
| S=C/N=C1/O[SiH2]1 | 70 |

# C=C([C@@H](C)Cl)[C@H](C)O

| product | barrier (kcal/mol) |
|---|---|
| C=CC(=C)C(C)O.Cl | 59 |
| C[C@@H](Cl)[C@@]1(C)O[C@H]1C | 67 |
| C[C@@H](Cl)[C@]1(C)O[C@H]1C | 68 |
| C=CC(=C)C(C)Cl.O | 70 |
| C/C=C(\CO)C(C)Cl | 71 |
| C[C@H](O)[C@]1(C)C[C@H]1Cl | 79 |
| C[C@@H](Cl)[C@@]1(C)C[C@@H]1O | 80 |
| C=CC(C)Cl.CC=O | 88 |

# C=C(N)C(Cl)Cl.CCC(C)NS

| product | barrier (kcal/mol) |
|---|---|
| CC[C@H](C)NSC[C@@H](N)C(Cl)Cl | 65 |
| CC[C@](C)(C[C@H](N)C(Cl)Cl)NS | 88 |